Addition, calculated (electronic energies, gas phase; relative to separate molecules; closed-shell steps only)

barrier in kcal/mol
Cl.N=C=NCS>>N=C(Cl)NCS  17.5 ± 0.4
C1CSP1.CNN=C=N>>CN/N=C/NP1CCS1  25.5 ± 2.1
C=CCN=C=N.C=CO>>C=CC/N=C(/N)OC=C  31.7 ± 0.6
CCO.O=C1C=C(C(F)(F)F)C(=O)N1>>CCOC1(C(F)(F)F)CC(=O)NC1=O  43.8 ± 1.0
C1=CCC=C1.CN=C=N>>N=C=NCC1C=CCC1  52.2 ± 2.1
C=COC.CS(=O)(=O)CN=C=N>>C=S(=O)(CN=C=N)OCCOC  77.0 ± 1.0